Computed barriers and reaction energies (electronic energies, gas phase; reactants and products apart)

C=N[NH:2]C#[CH:1].CO[C:4](CN)=[CH2:3] → C=N[N:2]=C=[CH:1][C:4](CN)(OC)[CH3:3] (addition): broken N2–H5; formed C1–C4, H5–C3; energy change -34.0 ± 0.8 kcal/mol, Ea = 28.9 ± 0.8 kcal/mol

C=N[NH:2]C#[CH:1].CO[C:4](CN)=[CH2:3] → C=N[N:2]=C=[CH:1][CH2:3][CH:4](CN)OC (addition): broken N2–H5; formed C1–C3, H5–C4; energy change -31.2 ± 0.8 kcal/mol, Ea = 31.2 ± 0.8 kcal/mol

C#CN[N:1]=[CH2:2].COC(=[CH2:3])[CH2:4]N → C#CN[NH:1][CH2:2][CH2:3]/C(OC)=[CH:4]/N (addition): broken C4–H5; formed N1–H5, C2–C3; energy change -14.2 ± 0.8 kcal/mol, Ea = 32.1 ± 0.8 kcal/mol

* * *

C=CN(C)[C@H:1]1[S:2][CH2:3][C@@H:4]1Br → C=CN(C)/[CH:1]=[CH:4]/Br.[S:2]=[CH2:3] (retro-[2+2] cycloaddition): broken C1–S2, C3–C4; energy change 33.2 ± 0.7 kcal/mol, Ea = 42.9 ± 0.6 kcal/mol

C=CN(C)[C@H]1[S:1][CH2:2][C@@H:3]1[Br:4] → C=CN(C)[C@H]1[S:1][C@@H:3]1[CH2:2][Br:4] (rearrangement): broken S1–C2, C3–Br4; formed S1–C3, C2–Br4; energy change 2.1 ± 0.6 kcal/mol, Ea = 43.1 ± 0.7 kcal/mol

C=CN(C)[C@H:1]1[S:2][CH2:3][C@@H:4]1Br → Br[CH:4]=[CH2:3].C=CN(C)[CH:1]=[S:2] (retro-[2+2] cycloaddition): broken C1–C4, S2–C3; energy change 14.5 ± 0.6 kcal/mol, Ea = 58.5 ± 0.7 kcal/mol

C=CN(C)[C@H:1]1[C@H](Br)[CH2:3][S:2]1 → C=CN(C)[CH2:1]C(Br)[CH:3]=[S:2] (rearrangement): broken C1–S2, C3–H4; formed C1–H4; energy change 7.3 ± 0.6 kcal/mol, Ea = 62.5 ± 0.6 kcal/mol

* * *

NC1=C(Cl)[O:1][CH2:2]1 → NC(C(Cl)=[O:1])=[CH2:2] (ring opening): broken O1–C2; energy change -40.8 ± 0.4 kcal/mol, Ea = 24.2 ± 0.4 kcal/mol

N[C:1]1=C(Cl)O[CH2:2]1 → N[CH:1]1C(Cl)=[O+][CH-:2]1 ([1,2] hydrogen shift): broken C2–H3; formed C1–H3; energy change 43.8 ± 0.4 kcal/mol, Ea = 64.4 ± 0.4 kcal/mol

N[C:1]1=[C:2](Cl)[O:3][CH2:4]1 → N[C:1]#[C:2]Cl.[O:3]=[CH2:4] (retro-[2+2] cycloaddition): broken C1–C4, C2–O3; energy change 28.9 ± 0.4 kcal/mol, Ea = 82.8 ± 2.0 kcal/mol

ClC1=[C:2]([NH2:1])[CH2:3]O1 → ClC(O[CH3:3])=[C:2]=[NH:1] (rearrangement): broken N1–H4, C2–C3; formed C3–H4; energy change 7.3 ± 0.4 kcal/mol, Ea = 97.7 ± 0.4 kcal/mol